Calculated reaction path (gas phase, electronic energies; ±0.7 kcal/mol)

CC(CO)CC(=C=O)N=O → C[C@@H]1COC(=O)[C@H](N=O)C1

Reactant (Å):
C 0.5 1.0 -1.8
C 0.2 0.0 -0.7
C -1.0 -0.9 -1.1
O -1.3 -1.8 -0.0
C -0.0 0.8 0.6
C 0.3 -0.0 1.8
C -0.6 -0.7 2.5
O -1.4 -1.3 3.2
N 1.6 -0.2 2.4
O 2.4 0.4 1.7
H 0.6 0.5 -2.8
H 1.3 1.7 -1.6
H -0.4 1.7 -1.9
H 1.1 -0.6 -0.6
H -1.8 -0.2 -1.2
H -0.7 -1.4 -2.0
H -0.6 -2.4 0.0
H 0.6 1.7 0.7
H -1.1 1.1 0.6

Transition state (Å), 46.1 kcal/mol above it:
C -0.4 -1.7 -1.5
C 0.3 -0.5 -0.8
C 1.1 -1.1 0.4
O 1.6 0.1 1.1
C -0.7 0.5 -0.3
C -0.1 1.5 0.8
C 0.4 0.8 2.0
O 0.4 0.8 3.1
N -0.7 2.7 1.0
O -1.4 3.2 0.1
H -1.1 -2.2 -0.9
H -1.0 -1.3 -2.4
H 0.3 -2.4 -1.9
H 1.0 -0.0 -1.4
H 1.9 -1.7 0.1
H 0.4 -1.6 1.1
H 1.3 1.1 0.5
H -1.6 0.1 0.1
H -1.0 1.2 -1.1

Product (Å), at -19.1 kcal/mol:
C -0.2 -1.6 -1.7
C 0.4 -0.6 -0.7
C 0.7 -1.3 0.6
O 1.3 -0.4 1.6
C -0.6 0.5 -0.3
C -0.0 1.5 0.7
C 0.9 0.9 1.7
O 1.3 1.6 2.6
N -1.0 2.3 1.4
O -2.1 2.3 0.9
H -1.1 -2.0 -1.3
H -0.5 -1.1 -2.6
H 0.5 -2.3 -1.9
H 1.3 -0.1 -1.1
H 1.5 -2.0 0.4
H -0.2 -1.7 1.0
H 0.6 2.2 0.2
H -1.5 0.1 0.1
H -1.0 1.1 -1.2

Changing bonds at start, saddle and product (Å; atoms numbered as listed): O4–H17 0.96, 1.24, 3.06; O4–C7 2.86, 1.63, 1.35; C6–H17 3.14, 1.46, 1.09